[R]C#C with phenol (addition): calculated barriers against R (gas phase, no zero-point energy; relative to separate molecules; lowest routes found)

R = hydroxymethyl: C#CCO.Oc1ccccc1 → C=C(CO)C1C=CC=CC1=O

barrier, reaction energy (kJ/mol)
acetoxy: 123 ± 2, -133 ± 2
methylthio: 130 ± 3, -79 ± 3
hydroxymethyl: 133 ± 2, -86 ± 2
carbamoyl: 139 ± 4, -103 ± 4
aminomethyl: 139 ± 3, -77 ± 3
carboxymethyl: 141 ± 2, -83 ± 2
H: 145 ± 2, -79 ± 2
dihydroxyboryl: 150 ± 4, -51 ± 4